Calculated reactions and barriers (gas phase, electronic energies; reactants and products apart; ±0.7 kcal/mol)

C=C(O)C(C)[C:1]1(F)[O:2][CH2:3][O:4]1>>C=C(O)C(C)[C:1](F)=[O:4].[O:2]=[CH2:3]
broken C1–O2, C3–O4
barrier 42 kcal/mol; ΔE = -2 kcal/mol

C=C(O)[CH:1](C)[C:2]1([F:3])OCO1>>C=C(O)[C:1](C)=[C:2]1OCO1.[FH:3]
broken C1–H4, C2–F3; formed F3–H4
barrier 54 kcal/mol; ΔE = 22 kcal/mol

CC(C(=[CH2:1])[OH:2])C1(F)OCO1>>CC(C([CH3:1])=[O:2])C1(F)OCO1
broken O2–H3; formed C1–H3
barrier 60 kcal/mol; ΔE = -10 kcal/mol

C=[C:1]([OH:2])[CH:3](C)C1(F)OCO1>>C=[C:1]=[O:2].C[CH2:3]C1(F)OCO1
broken C1–C3, O2–H4; formed C3–H4
barrier 95 kcal/mol; ΔE = 16 kcal/mol

* * *

CC(C)(N)[BH:1]O.N#CC1([OH:2])NN1>>CC(C)(N)[B:1](O)[O:2]C1(C#N)NN1.[H:3][H:4]
broken B1–H3, O2–H4; formed B1–O2, H3–H4
barrier 27 kcal/mol; ΔE = -22 kcal/mol

CC(C)(N)[BH:1]O.OC1([C:3]#[N:2])NN1>>CC(C)(N)[B:1](O)/[N:2]=[CH:3]/C1(O)NN1
broken B1–H4; formed B1–N2, H4–C3
barrier 30 kcal/mol; ΔE = -35 kcal/mol

CC(C)(N)[BH:1]O.N#C[C:2]1([OH:3])NN1>>CC(C)(N)[B:1](O)[OH:3].N#C[CH:2]1NN1
broken B1–H4, C2–O3; formed B1–O3, H4–C2
barrier 58 kcal/mol; ΔE = -46 kcal/mol